Substitution at carbon, calculated barrier and reaction energy (gas phase, no zero-point energy; relative to the pair in contact; products in contact; closed-shell steps only; from a machine-learned potential, ±0.6 kcal/mol)

barrier, reaction energy in kcal/mol
- BrC1C=CCC1.[OH-] → OC1C=CCC1.[Br-]: 4.0, -56.9
- OC1C=CCC1.[Br-] → BrC1C=CCC1.[OH-]: 53.1, +50.0
- BrC1C=CCC1.[O-]O → OOC1C=CCC1.[Br-]: 1.4, -45.4
- CC#CC1C=CCC1.[Cl-] → CCl.[C-]#CC1C=CCC1: 106.8, +55.3
- SC1C=CCC1.[Br-] → BrC1C=CCC1.[SH-]: 33.7, +26.6
- ClC1C=CCC1.[OH-] → OC1C=CCC1.[Cl-]: 7.0, -51.8
- FC1C=CCC1.[Cl-] → ClC1C=CCC1.[F-]: 33.9, +27.0
- CC(=O)CC1C=CCC1.[Cl-] → C[C-]=O.ClCC1C=CCC1: 84.1, +78.6
- CC(=O)NC1C=CCC1.[Cl-] → CC(=N)[O-].ClC1C=CCC1: 87.8, +47.2
- C#CCC1C=CCC1.[Br-] → BrCC1C=CCC1.[C-]#C: 64.7, +56.0
- BrC1C=CCC1.CC(=O)[O-] → CC(=O)OC1C=CCC1.[Br-]: 10.4, -16.8
- C[N+](=O)[O-].N#C[S-] → CSC#N.O=N[O-]: 33.2, +16.1